Calculated start, saddle point and product (gas phase, no zero-point energy; from a machine-learned potential, ±0.8 kcal/mol)

C#COC(C)(CCl)CSCO → C=C(CCl)CSCO.C=C=O (loss of ketene)

Start (Å)
C -1.29 -2.81 -0.76
C -0.57 -1.85 -0.63
O 0.27 -0.89 -0.39
C -0.14 0.49 -0.68
C -1.63 0.68 -0.47
C 0.31 0.82 -2.10
Cl -0.52 -0.12 -3.36
C 0.72 1.34 0.26
S 0.36 1.24 2.02
C 1.34 -0.20 2.53
O 0.68 -1.42 2.53
H -1.92 -3.65 -0.92
H -1.87 1.74 -0.62
H -2.20 0.09 -1.17
H -1.89 0.41 0.55
H 0.12 1.87 -2.30
H 1.37 0.62 -2.20
H 1.77 1.10 0.10
H 0.57 2.39 -0.01
H 2.24 -0.21 1.90
H 1.63 -0.00 3.56
H 0.44 -1.63 1.62

Saddle point (Å), 28.7 kcal/mol above the start
C -0.74 -2.41 -0.56
C 0.31 -1.81 -0.90
O 1.08 -0.89 -1.04
C -0.10 0.87 -0.70
C -1.39 0.36 -0.42
C 0.25 1.40 -2.06
Cl -0.60 0.60 -3.40
C 0.83 1.39 0.37
S 0.33 1.25 2.09
C 0.67 -0.49 2.50
O -0.41 -1.37 2.34
H -1.39 -3.24 -0.70
H -2.13 0.52 -1.20
H -1.28 -0.87 -0.47
H -1.72 0.51 0.60
H -0.03 2.46 -2.10
H 1.31 1.31 -2.24
H 1.82 0.95 0.23
H 0.94 2.47 0.20
H 1.55 -0.80 1.93
H 0.91 -0.46 3.56
H -0.41 -1.73 1.44

Product (Å), -19.2 kcal/mol from the start
C -0.52 -2.64 -0.80
C 0.58 -1.97 -1.08
O 1.55 -1.38 -1.29
C -0.35 1.22 -0.56
C -1.56 0.77 -0.26
C 0.15 1.42 -1.97
Cl -0.87 0.68 -3.23
C 0.70 1.61 0.45
S 0.28 1.47 2.19
C 0.60 -0.29 2.49
O -0.44 -1.19 2.19
H -0.44 -3.58 -0.29
H -2.27 0.51 -1.03
H -1.46 -2.26 -1.17
H -1.87 0.67 0.78
H 0.20 2.49 -2.20
H 1.14 1.00 -2.09
H 1.61 1.04 0.27
H 0.97 2.66 0.30
H 1.52 -0.55 1.96
H 0.77 -0.36 3.56
H -0.49 -1.31 1.23

Changing bonds at start, saddle and product (Å; atoms numbered as listed): O3–C4 1.46, 2.15, 3.30; C5–H14 1.09, 1.23, 3.17; C1–H14 3.07, 1.63, 1.08